Calculated reactions (gas phase, no zero-point energy; relative to separate molecules; closed-shell steps only; from a machine-learned potential)

# C1=CNC1.N=CCO[C-]1C2O[S+]12

| product | barrier (kcal/mol) |
|---|---|
| N[C@@H](CO[C-]1C2O[S+]12)[C@H]1C=NC1 | 21.3 ± 0.8 |
| C1=NCC1NCCO[C-]1C2O[S+]12 | 32.4 ± 0.8 |
| N=CCO[C@@H]1SO[C@H]1[C@@H]1C=CN1 | 36.0 ± 0.8 |


# C#CS/C(=C\SN=C)CO

| product | barrier (kcal/mol) |
|---|---|
| C#CSC(C=S)CO.C#N | 39.0 ± 0.7 |
| C=NS/C=C1/COC(=C)S1 | 54.9 ± 0.7 |
| C=NS/C=C1/COC[C]S1 | 60.5 ± 0.7 |
| C#CSC1(CSN=C)CO1 | 67.4 ± 0.8 |


# C/C(=C/C[SiH3])CO

| product | barrier (kcal/mol) |
|---|---|
| C=CC(=C)C.O[SiH3] | 48.9 ± 0.6 |
| C[C@@H](CO)[C@@H]1C[SiH2]1 | 55.0 ± 0.5 |
| C=C/C(C)=C/O.[SiH4] | 57.0 ± 0.5 |
| C=C/C(C)=C\O.[SiH4] | 61.2 ± 0.5 |
| C=C(C)/C=C\[SiH3].O | 63.1 ± 0.5 |
| CC(C)=CC[SiH2]O | 68.2 ± 0.5 |
| C=C(C)C(O)C[SiH3] | 69.0 ± 0.5 |


# CC(C)C(C)(CS)SN

| product | barrier (kcal/mol) |
|---|---|
| C=C(CS)C(C)C.[NH3+][S-] | 45.1 ± 0.6 |
| C=S.CC(C)C(C)SN | 79.9 ± 0.6 |
| C.CC(C)C1(SN)CS1 | 86.8 ± 0.6 |
| CC(C)CC(C)(S)SN | 88.1 ± 0.6 |
| CC(C)C(C)(N)SCS | 89.3 ± 0.6 |
| CCC(S)(SN)C(C)C | 89.8 ± 0.7 |
| CC(C)C(CS)CSN | 96.3 ± 0.7 |


# CCCC(=O)C(N)N=O

| product | barrier (kcal/mol) |
|---|---|
| CCCC(=O)C=N.N=O | 42.6 ± 2.1 |
| CCCC(=O)/C(N)=N\O | 52.0 ± 0.7 |
| CCC/C(O)=C(\N)N=O | 52.5 ± 0.6 |


# CO/C(C)=C(/S)CC(C)Cl

| product | barrier (kcal/mol) |
|---|---|
| CO[C@@]1(C)S[C@H]1C[C@H](C)Cl | 43.4 ± 0.7 |
| C=CC/C(S)=C(/C)OC.Cl | 57.3 ± 0.7 |
| C/C=C/C(S)=C(/C)OC.Cl | 58.3 ± 0.7 |
| C=C(S)[C@@](C)(OC)[C@H](C)Cl | 76.8 ± 2.1 |
| CC(=O)[C@@](C)(S)C[C@@H](C)Cl | 76.8 ± 0.7 |


# O=NOCBr

| product | barrier (kcal/mol) |
|---|---|
| C=O.O=NBr | 19.5 ± 0.3 |
| N=O.O=CBr | 33.9 ± 0.3 |


# COC(C)N(S)CCN

| product | barrier (kcal/mol) |
|---|---|
| C=CN(S)C(C)OC.N | 67.9 ± 0.7 |
| CC=O.CN(S)CCN | 74.3 ± 0.6 |
| CSN(CCN)C(C)O | 78.0 ± 2.1 |
| C=CN.COC(C)NS | 78.3 ± 0.6 |
| C=COC.NCCNS | 78.8 ± 0.6 |
| C=N.COC(C)N(C)S | 106.5 ± 0.7 |